[1,5] hydrogen shift, calculated (gas phase, no zero-point energy; closed-shell steps only)

(reaction energy, barrier; kJ/mol)
- CC(C)C(=O)/C=C\O → CC(C)/C(O)=C/C=O: +2 ± 1, 17 ± 1
- COC(SC)c1ccccc1 → COC(SC)=C1C=CCC=C1: +107 ± 3, 405 ± 3
- NC(P)/C(C(=S)Cl)=C(/O)Cl → NC(P)/C(C(=O)Cl)=C(/S)Cl: -17 ± 3, 11 ± 3
- C/N=C(\C)c1c[nH]cn1 → C/N=C(\C)C1=NC=NC1: +61 ± 3, 215 ± 3
- C=C=C/C(=C\CC)C(=C)C → C=C/C=C(\C=C\C)C(=C)C: -67 ± 2, 127 ± 2
- FC(F)Cc1ccccc1 → FC(F)C=C1C=CCC=C1: +123 ± 3, 428 ± 3
- C=NC(=C)/C(F)=C(/C)O → C=N/C(C)=C(\F)C(C)=O: -26 ± 3, 114 ± 3
- C=C(O)/N=C(\C)C(=O)C(C)O → C=C(/N=C(\C)O)C(=O)C(C)O: -43 ± 3, 134 ± 3
- O=C=C1CC=CC1=S → O=C=C1C=CC=C1S: +11 ± 2, 346 ± 2
- CC(=O)C/C=C\C#N → CC(=O)/C=C/C=C=N: +88 ± 2, 246 ± 2
- CCC#C/N=C(\C)O → CC=C=C=NC(C)O: +80 ± 2, 354 ± 2
- C=C1NCCC(=O)C1=C → C=C1[NH+]=CCC([O-])=C1C: +90 ± 3, 265 ± 3
- CCC/C(O)=C/C=C=O → CCCC(=O)/C=C\C=O: -25 ± 2, 141 ± 2
- N#C/C=C\CF → N=C=C/C=C/F: +96 ± 2, 264 ± 2
- CN(C)Cc1ccccc1 → CN(C)C=C1C=CCC=C1: +110 ± 3, 404 ± 3